Calculated relative energies of isomers, kJ/mol (gas phase, no zero-point energy; best shapes found; machine-learned potential, ±1.7 kJ/mol)

| isomer | energy |
|---|---|
| C#CC1=C(C)C(=O)C(O)C1 | 0 |
| C=C=C1CC(O)C(=O)C1=C | 30 |
| C#CC1=CC(O)C(O)=C1C | 73 |
| C#C[C@@H]1C[C@H]2O[C@]1(C)C2=O | 128 |